COCCC(=O)O with 17 partners: lowest computed barriers found (gas phase, no zero-point energy; relative to separate molecules; closed-shell steps only; machine-learned potential)

| partner | products | barrier (kcal/mol) | reaction energy (kcal/mol) |
|---|---|---|---|
| methylenetrimethylphosphorane | COCCC(=O)OP(C)(C)(C)C | -14.5 ± 0.8 | -28.3 ± 0.8 |
| phosphaethene | COCCC(=O)OPC | 13.3 ± 0.6 | -33.1 ± 0.6 |
| formic acid | COCCC(O)(O)OC=O | 15.1 ± 0.4 | 1.6 ± 0.4 |
| nitrone | COCCC1(O)OCN(C)O1 | 19.2 ± 0.8 | -5.6 ± 0.8 |
| hydrogen bromide | COCCC(O)(O)Br | 19.7 ± 0.6 | -0.2 ± 0.6 |
| ozone | COC(CC(=O)O)OOO | 19.8 ± 2.0 | -50.9 ± 0.4 |
| hydrogen cyanide | COCCC(=O)OC=N | 22.8 ± 0.6 | -3.7 ± 0.6 |
| trimethylphosphine | COCCC(=O)P(C)(C)(C)O | 30.6 ± 0.8 | 19.9 ± 0.8 |
| hydrazine | COCCC(O)(O)NN | 32.5 ± 0.6 | -5.1 ± 0.6 |
| methyl vinyl ether | COCCC(=O)OC(C)OC | 34.3 ± 0.4 | -19.7 ± 0.5 |
| cyclopentadiene | COCC[C@]1(O)O[C@@H]2C=C[C@H]1C2 | 36.4 ± 0.5 | 7.3 ± 0.5 |
| furan | COCCC(=O)OC1CC=CO1 | 38.5 ± 0.5 | -1.1 ± 0.5 |
| imidazole | COCCC(=O)OC1CNC=N1 | 40.8 ± 0.8 | 4.8 ± 0.8 |
| 1-methoxybutadiene | COCC[C@]1(O)CC=C[C@@H](OC)O1 | 41.3 ± 0.5 | -13.7 ± 0.5 |
| 1,3-butadiene | COCCC1(O)CC=CCO1 | 41.5 ± 0.5 | -7.1 ± 0.5 |
| N,N-dimethylvinylamine | COCCC(=O)OCCN(C)C | 47.5 ± 0.8 | -9.2 ± 0.8 |
| phosphine | COCCC(O)(O)P | 56.3 ± 0.6 | 6.5 ± 0.6 |